Computed activation energies (gas phase, no zero-point energy; relative to separate molecules; closed-shell steps only; from a machine-learned potential)

# C=CN1C=C1CN
- C=C/N=C\C=C/N: barrier 83 ± 2 kJ/mol
- C/C=N\C#CCN: barrier 103 ± 9 kJ/mol
- C#C.NCC1=NC1: barrier 179 ± 2 kJ/mol  (loss of acetylene)
- C#C.NCC1C=N1: barrier 193 ± 2 kJ/mol  (loss of acetylene)
- NC[C@@]12C[C@H]3[C@@H]1N32: barrier 205 ± 9 kJ/mol

* * *

# C#C[C@@H](C)[C@](S)(Cl)[C@H]1C[C@@H]1N
- C#C[C@@H](C)C(=S)[C@H]1C[C@@H]1N.Cl: barrier 139 ± 3 kJ/mol  (loss of hydrogen chloride)
- C#C[C@@H](C)[C@](S)(Cl)CCC=N: barrier 369 ± 3 kJ/mol
- C#C[C@@H](C)[C@](S)(Cl)[C@@H](C)C=N: barrier 379 ± 3 kJ/mol

* * *

# C/N=C1/[C@H](N)C[C@@H]1F
- CN[C@@]12N[C@@H]1C[C@@H]2F: barrier 251 ± 3 kJ/mol
- C=CN.CN=C=CF: barrier 264 ± 2 kJ/mol  (retro-[2+2] cycloaddition)
- C/N=C1/C=CC1F.N: barrier 269 ± 2 kJ/mol  (loss of ammonia)
- C/N=C1\C=CC1N.F: barrier 270 ± 2 kJ/mol  (loss of hydrogen fluoride)
- C=NC1=CCC1N.F: barrier 305 ± 3 kJ/mol  (loss of hydrogen fluoride)

* * *

# C/N=C\C1=C(Br)C1
- C=N/C=C1/CC1Br: barrier 149 ± 2 kJ/mol  ([1,5] hydrogen shift)
- C=NC=C=C(C)Br: barrier 159 ± 2 kJ/mol
- C=C=C(Br)/C=N\C: barrier 171 ± 9 kJ/mol

* * *

# C=C=C(C)C(CN)OC
- C=C/C(C)=C\CN.C=O: barrier 197 ± 3 kJ/mol  (loss of formaldehyde)
- C=C/C(C)=C/OC.C=N: barrier 206 ± 3 kJ/mol
- C=C/C(C)=C/CN.C=O: barrier 208 ± 3 kJ/mol  (loss of formaldehyde)
- C=C=C(C)/C=C/N.CO: barrier 296 ± 3 kJ/mol  (loss of methanol)
- C=C=C(C)COC.C=N: barrier 438 ± 3 kJ/mol
- C=C=C(C)CC(N)OC: barrier 454 ± 3 kJ/mol

* * *

# Cc1csc2c1CCO2
- CC1=CSC(=O)C12CC2: barrier 201 ± 9 kJ/mol  ([1,3] shift of a group)

* * *

# CC=C=N/C(C)=N/C
- CN/C(C)=N\C1=CC1: barrier 210 ± 2 kJ/mol
- C=C/C=N\C(C)=N\C: barrier 308 ± 2 kJ/mol  ([1,3] hydrogen shift)
- C#C/N=C(/C)N(C)C: barrier 358 ± 2 kJ/mol  ([1,5] shift of a group)

* * *

# S=C=C(S)C1=COC1
- C=C(C=O)C(S)=C=S: barrier 118 ± 2 kJ/mol  (ring opening)
- S=C1C(S)=C2COC12: barrier 160 ± 2 kJ/mol  (ring closure (ring of 4))
- [S-]C(=C=[SH+])C1=COC1: barrier 164 ± 3 kJ/mol  ([1,4] hydrogen shift)
- S=CC(=S)C1=COC1: barrier 190 ± 9 kJ/mol  ([1,3] hydrogen shift)
- [S-]/C=C(\S)C1=C[O+]=C1: barrier 277 ± 9 kJ/mol  ([1,4] hydrogen shift)

* * *

# CC1(F)OS1.N=COCBr
- CC(=O)F.[S-]/[NH+]=C\OCBr: barrier 149 ± 9 kJ/mol

* * *

# C=C(N=N)N=C=CCC
- C=C=N/C=C\CC.N#N: barrier 59 ± 3 kJ/mol  (loss of nitrogen)
- C=C=N/C=C/CC.N#N: barrier 60 ± 3 kJ/mol  (loss of nitrogen)
- C=C=NNC(C#N)CC: barrier 125 ± 3 kJ/mol  ([3,3] sigmatropic shift)
- CCC=C=[N+]=C(C)N=[N-]: barrier 187 ± 3 kJ/mol  ([1,4] hydrogen shift)
- C/C=C/C1=NC1(C)N=N: barrier 236 ± 3 kJ/mol

* * *

# NC(Cl)/C(O)=C\CCO
- [Cl-].[NH2+]=C/C(O)=C\CCO: barrier 62 ± 3 kJ/mol  (dissociation)
- C=C[C@@H](O)[C@H](N)Cl.C=O: barrier 226 ± 3 kJ/mol  (loss of formaldehyde)
- NC(Cl)C(=O)CCCO: barrier 258 ± 3 kJ/mol  ([1,3] hydrogen shift)
- NC(Cl)C#CCCO.O: barrier 341 ± 3 kJ/mol  (loss of water)
- OCCC[C@@]1(O)N[C@@H]1Cl: barrier 345 ± 3 kJ/mol
- C/C=C(/O)C(N)Cl.C=O: barrier 385 ± 3 kJ/mol  (loss of formaldehyde)

* * *

# CCC#CCN.FCC1C[SiH2]1
- CCC#CC(N)[SiH2]CCCF: barrier 248 ± 3 kJ/mol
- CC/C=C(/CN)[C@@H]1[SiH2][C@H]1CF: barrier 315 ± 3 kJ/mol  (addition)